Loss of nitrogen, calculated (gas phase, no zero-point energy; products apart; closed-shell steps only)

barrier, reaction energy in kcal/mol
CO/C(F)=C/SN=N | COC(F)C=S.N#N | 4.5 ± 0.6 | -55.6 ± 0.6
N=NC(CN)C(=N)O | N#N.NC/C=C(/N)O | 16.0 ± 0.6 | -48.8 ± 0.6
COC(=C=O)N=N | C[OH+]C#C[O-].N#N | 37.4 ± 0.6 | +19.9 ± 0.5
N=NC(N)[SiH2]CN | N#N.NC[SiH2]CN | 43.2 ± 2.1 | -49.3 ± 0.5
CCCC(S)(/C=C/N=N)CC | C=CC(S)(CC)CCC.N#N | 78.0 ± 0.8 | -47.5 ± 0.8